Isomers, calculated energies in kJ/mol (electronic energies, gas phase; best shapes found; from a machine-learned potential, ±3 kJ/mol)

isomer,energy
Fc1cn[nH]n1,0
Fc1cnn[nH]1,33
FC1C=NN=N1,134

isomer,energy
CCC(=C=O)/C=C(/N)C=S,0
CCC1=CC([S-])C(=[NH2+])C1=O,11
CCC1=CC(N)(C=S)C1=O,26
CCC(=C=O)C1SC=C1N,38
CC[C@@H]1C(=O)[C@@]2(C=S)N[C@@H]12,85